Computed reactions, easiest found (electronic energies, gas phase; products apart; closed-shell steps only)

COC(=O)P1CCCC1
- COP1CCCC1.[C-]#[O+]: barrier 62.1 ± 0.6 kcal/mol; energy change +7.5 ± 0.6 kcal/mol  (loss of carbon monoxide)
- C=CCC/P=C(\O)OC: barrier 73.7 ± 0.6 kcal/mol; energy change +43.7 ± 0.6 kcal/mol
- CO[C@@]1(O)[C@H]2CCP1C2: barrier 89.9 ± 0.6 kcal/mol; energy change +25.1 ± 0.6 kcal/mol
- C=O.OC#P1CCCC1: barrier 99.3 ± 0.6 kcal/mol; energy change +84.8 ± 0.6 kcal/mol  (loss of formaldehyde)

* * *

CN1C=NOCC1
- CN(C=N)CC=O: barrier 57.6 ± 2.1 kcal/mol; energy change -30.9 ± 0.5 kcal/mol
- CN1[C]NOCC1: barrier 63.9 ± 0.5 kcal/mol; energy change +24.2 ± 0.5 kcal/mol  ([1,2] hydrogen shift)
- C/N=C/N=O.C=C: barrier 68.4 ± 0.5 kcal/mol; energy change +48.5 ± 0.5 kcal/mol  (retro-[4+2] cycloaddition)
- CN1C=N[OH+][CH-]C1: barrier 90.3 ± 0.5 kcal/mol; energy change +73.0 ± 0.5 kcal/mol  ([1,2] hydrogen shift)
- C=CN(C)CN=O: barrier 92.2 ± 0.5 kcal/mol; energy change +26.7 ± 0.5 kcal/mol

* * *

C=C[C@@H]1[C@@H]2C=C=N[C@@]1(Br)N2
- C=CC(/C=C\C#N)C(=N)Br: barrier 6.2 ± 0.7 kcal/mol; energy change -74.3 ± 0.7 kcal/mol
- C#C/N=C(/Br)C(C=C)C=N: barrier 17.6 ± 0.7 kcal/mol; energy change -28.0 ± 0.7 kcal/mol

* * *

CCCC#COCC
- C=C.CCCC=C=O: barrier 34.5 ± 0.3 kcal/mol; energy change -10.3 ± 0.3 kcal/mol  (loss of ethylene)
- C=C.C=C=COCC: barrier 57.4 ± 0.3 kcal/mol; energy change +20.4 ± 0.3 kcal/mol  (loss of ethylene)
- CCCC(=C=O)CC: barrier 64.5 ± 0.3 kcal/mol; energy change -36.6 ± 0.3 kcal/mol  ([1,3] shift of a group)
- CC/C=C/[C]OCC: barrier 72.4 ± 0.3 kcal/mol; energy change +15.0 ± 0.3 kcal/mol  ([1,2] hydrogen shift)